Calculated reaction path (electronic energies, gas phase; from a machine-learned potential, ±0.7 kcal/mol)

COC(=O)CCC(Br)C=O → COC1(O)CCC(Br)=CO1

Reactant (Å):
C -0.99 0.35 -0.19
C -0.92 0.22 1.33
C 0.46 0.50 1.89
Br 0.50 0.16 3.81
C -0.18 -0.69 -0.91
O 0.52 -1.52 -0.39
O -0.34 -0.58 -2.24
C 0.41 -1.53 -3.01
C 0.91 1.93 1.76
O 0.22 2.81 1.30
H -0.65 1.33 -0.52
H -2.02 0.26 -0.52
H -1.63 0.92 1.78
H -1.21 -0.79 1.62
H 1.21 -0.17 1.48
H 0.15 -1.32 -4.04
H 0.13 -2.54 -2.74
H 1.47 -1.39 -2.84
H 1.92 2.14 2.14

Transition state (Å), 45.0 kcal/mol above it:
C -1.47 0.18 0.02
C -1.21 0.09 1.54
C 0.25 0.22 1.88
Br 0.66 -0.11 3.72
C -0.29 -0.33 -0.75
O 0.48 -1.21 -0.25
O -0.27 -0.08 -2.02
C 0.92 -0.50 -2.72
C 1.11 1.05 1.17
O 0.89 1.36 -0.04
H -1.67 1.19 -0.32
H -2.32 -0.45 -0.26
H -1.79 0.88 2.03
H -1.58 -0.86 1.92
H 0.60 -0.89 0.80
H 0.80 -0.13 -3.73
H 1.00 -1.59 -2.70
H 1.78 -0.05 -2.23
H 2.06 1.33 1.63

Product (Å), at 15.5 kcal/mol:
C -1.36 0.25 0.12
C -1.22 -0.07 1.60
C 0.12 0.38 2.07
Br 0.43 0.47 3.93
C -0.08 -0.11 -0.61
O 0.25 -1.46 -0.47
O -0.24 0.18 -1.93
C 0.88 -0.15 -2.77
C 1.10 0.75 1.24
O 1.01 0.68 -0.11
H -1.53 1.31 -0.03
H -2.17 -0.31 -0.33
H -2.00 0.44 2.17
H -1.35 -1.14 1.79
H 0.63 -1.60 0.40
H 0.63 0.26 -3.74
H 1.00 -1.23 -2.83
H 1.79 0.31 -2.39
H 2.05 1.13 1.58

Bond lengths, start to saddle to product (Å; atoms in order): C3–H15 1.09, 1.59, 2.64; C5–O10 4.16, 2.18, 1.43; O6–H15 2.41, 1.10, 0.96